Addition: 25 computed examples (electronic energies, gas phase; relative to the pair in contact; closed-shell steps only; machine-learned potential)

(barrier, reaction energy; kJ/mol)
C[C+](C)C.N#Cc1ccc(N)cc1>>CC(C)(C)C1(C#N)C=CC(=[NH2+])C=C1  3 ± 4  -54 ± 4
CC#[O+].N#CCc1ccccc1>>CC(=O)[N+]#CCc1ccccc1  3 ± 4  +1 ± 4
CC#[O+].CSC#N>>C[S+]=C=NC(C)=O  4 ± 2  -1 ± 2
N#CC=O.[C-]#N>>N#CC([O-])C#N  5 ± 2  -43 ± 2
C=[NH2+].N#Cc1ccc(N)cc1>>NCN=C=C1C=CC(=[NH2+])C=C1  5 ± 3  -7 ± 3
C=[NH2+].N#CC1CCC1>>NC[N+]#CC1CCC1  15 ± 2  +13 ± 2
N#Cc1ccc(C(F)(F)F)cc1.[O-]O>>[N-]=C(OO)c1ccc(C(F)(F)F)cc1  19 ± 4  -51 ± 4
N#Cc1ccncc1.[F-]>>N#CC1=C[CH-]N=CC1F  31 ± 3  +23 ± 3
N#Cc1ccc(C(F)(F)F)cc1.[C-]#N>>N#CC1=C[CH-]C(C(F)(F)F)=CC1C#N  45 ± 4  -9 ± 4
C#N.C=[OH+]>>C#[N+]CO  53 ± 1  +10 ± 1
CS(=O)(=O)C#N.[C-]#N>>CS(=O)([O-])=C=NC#N  103 ± 2  +22 ± 2
N#CC=O.[BH4-]>>[BH3-]C(O)C#N  123 ± 2  -138 ± 1
N#Cc1ccc(C(F)(F)F)cc1.[C-]#N>>N#C/N=[C-]\c1ccc(C(F)(F)F)cc1  150 ± 4  +92 ± 4
C=[O+]C.N#CCC#N>>C[OH+]CN=C=CC#N  166 ± 2  +98 ± 2
C#CC#N.[C-]#N>>[CH-]=C=C=NC#N  208 ± 2  +138 ± 2
N#CC1CC1.O=P([O-])(O)O>>N#CC1(P([O-])(O)(O)O)CC1  227 ± 3  +178 ± 3
N#CCCO.O=[N+]=O>>N#CCCO[N+](=O)O  236 ± 3  +69 ± 2
CC#[O+].N#CC(=O)O>>CC(=[OH+])OC(=O)C#N  257 ± 2  +58 ± 2
CC#[O+].N#CS>>CC(=O)NC#[S+]  258 ± 2  -35 ± 2
N#CCC#N.O=[N+]=O>>N#CC=C=N[N+](=O)O  268 ± 3  +152 ± 2
CCC#N.O=P([O-])(O)O>>N#CCCP([O-])(O)(O)O  273 ± 3  +178 ± 3
C=C(C)C#N.O=[N+]=O>>C=C(C#N)C[N+](=O)O  290 ± 3  -49 ± 2
C=[NH2+].N#Cc1cccs1>>N#CC1(C=[NH2+])C=CCS1  294 ± 3  +63 ± 3
C#CC#N.[F-]>>[C-]#CC(=N)F  328 ± 8  -5 ± 1
C=[O+]C.N#CC#N>>C/[O+]=C/N=C=C=N  383 ± 3  +69 ± 2